Computed reactions and their energies (gas phase, electronic energies; products apart; closed-shell steps only; from a machine-learned potential)

# C=C[C@@H]1CCC[C@H]1O

| product | reaction energy (eV) | kind |
|---|---|---|
| C/C=C/CCCC=O | +0.22 ± 0.01 |  |
| C/C=C\CCCC=O | +0.22 ± 0.01 |  |
| C=CC1=CCCC1.O | +0.29 ± 0.01 | loss of water |
| C=CC(C=O)CCC | +0.32 ± 0.01 |  |
| C=CCCCCC=O | +0.32 ± 0.01 |  |

# O=C(S)[C@@H]1OCO[C@H]1O

| product | reaction energy (eV) | kind |
|---|---|---|
| OC(=S)[C@@H]1OCO[C@H]1O | +0.19 ± 0.03 | [1,3] hydrogen shift |
| O=COCO/C=C(/O)S | +0.79 ± 0.03 |  |
| O=CC(OCO)C(=O)S | +0.43 ± 0.03 |  |
| O.O=C(S)C1=COCO1 | +0.85 ± 0.03 | loss of water |
| O/C(S)=C1/OCOC1O | +0.78 ± 0.03 | [1,3] hydrogen shift |
| O=C=S.OC1COCO1 | -0.25 ± 0.03 |  |
| O=C1OCO[C@@H](O)[C@@H]1S | -0.33 ± 0.03 |  |
| O=C(S)/C(=C\O)OCO | +0.38 ± 0.03 |  |

# C[SiH2]N1C(C)=NCCN1C

| product | reaction energy (eV) | kind |
|---|---|---|
| C=N/C(C)=N/[SiH2]C.C=NC | +0.95 ± 0.03 | retro-[4+2] cycloaddition |
| C=NCCN/C(C)=N/[SiH2]C | -0.44 ± 0.03 |  |
| C=C1NCCN(C)N1[SiH2]C | +0.63 ± 0.03 | [1,3] hydrogen shift |
| C=NCC/N=C(/C)N[SiH2]C | -0.39 ± 0.03 |  |
| C/N=C/C/N=C(/C)N[SiH2]C | -0.59 ± 0.03 |  |

# C=CC(=C=O)N(CC)CCF

| product | reaction energy (eV) | kind |
|---|---|---|
| CCN(CCF)C1=CCC1=O | -0.45 ± 0.03 | ring closure (ring of 4) |
| C=CC(=C=O)N(C=C)CC.F | +0.28 ± 0.03 | loss of hydrogen fluoride |
| C/C=C1\C(=O)C(F)CN1CC | -1.22 ± 0.03 |  |
| C=C/C(=N\CCF)C(=O)CC | -0.79 ± 0.03 | [1,3] shift of a group |
| C=CC(=C=O)NCC.C=CF | +0.84 ± 0.03 |  |

# C[C@@H]1C[C@@H](C)C12OCCN2C

| product | reaction energy (eV) | kind |
|---|---|---|
| C=CN(C)C1(O)[C@H](C)C[C@H]1C | +0.11 ± 0.03 |  |
| CNCCOC1=C(C)CC1C | +0.68 ± 0.03 |  |

# COCC(C)(F)C(C)C

| product | reaction energy (eV) | kind |
|---|---|---|
| CO/C=C(/C)C(C)C.F | +0.62 ± 0.03 | loss of hydrogen fluoride |
| C=C(COC)C(C)C.F | +0.77 ± 0.03 | loss of hydrogen fluoride |
| CO/C=C(\C)C(C)C.F | +0.60 ± 0.03 | loss of hydrogen fluoride |
| COCC(C)=C(C)C.F | +0.74 ± 0.03 | loss of hydrogen fluoride |
| C=O.CC(C)C(C)(C)F | +0.32 ± 0.03 | loss of formaldehyde |
| COC(C)(F)CC(C)C | -0.34 ± 0.03 |  |
| CCC(F)(CO)C(C)C | -0.43 ± 0.03 |  |